Computed reactions and their energies (gas phase, no zero-point energy; products apart; closed-shell steps only; from a machine-learned potential, ±2 kJ/mol)

reactant: C/C=[C:1]1\[O:2][C:3](=O)[S:4]1
product: CC=[C:1]=[S:4].O=[C:3]=[O:2]
bonds: broken C1–O2, C3–S4
reaction energy: -27 kJ/mol

reactant: C/C=[C:1]1\[O:2][C:3](=O)[S:4]1
product: CC=[C:1]=[O:2].O=[C:3]=[S:4]
bonds: broken C1–S4, O2–C3
reaction energy: -14 kJ/mol

---

reactant: C#C[NH:1]C(C[CH:3]=[CH2:4])=[CH2:2]
product: C#C[N:1]=C1C[CH2:3][CH2:4][CH2:2]1
bonds: broken N1–H5; formed C2–C4, C3–H5
reaction energy: -93 kJ/mol

reactant: C#C[NH:1]C(CC=C)=[CH2:2]
product: C#C/[N:1]=C(\CC=C)[CH3:2]
bonds: broken N1–H3; formed C2–H3
reaction energy: -23 kJ/mol

reactant: C=CCC([NH:3][C:2]#[CH:1])=[CH2:4]
product: C=CCC1=[N:3][CH:2]=[CH:1][CH2:4]1
bonds: broken N3–H5; formed C1–C4, C2–H5
reaction energy: -167 kJ/mol